Computed reactant, transition state and product (gas phase, electronic energies; machine-learned potential, ±0.8 kcal/mol)

C=C/N=C(/Cl)C(=C)/C(C)=C\C → C/C=C(/C)C1=C(Cl)N=CCC1 (ring closure (ring of 6))

23
reactant, positions in Å
C -1.752 -1.750 0.749
C -0.911 -1.293 1.678
N 0.443 -1.660 1.766
C 1.267 -1.313 0.879
Cl 2.889 -1.950 1.015
C 1.057 -0.377 -0.264
C 1.485 -0.703 -1.487
C 0.437 0.931 0.059
C 1.047 1.662 1.224
C -0.581 1.452 -0.639
C -1.343 0.806 -1.750
H -2.800 -1.504 0.800
H -1.408 -2.393 -0.049
H -1.258 -0.695 2.510
H 1.351 -0.021 -2.313
H 1.985 -1.644 -1.677
H 2.124 1.775 1.095
H 0.603 2.648 1.332
H 0.892 1.113 2.155
H -0.918 2.441 -0.343
H -1.141 -0.260 -1.812
H -1.097 1.255 -2.715
H -2.413 0.950 -1.597

23
transition state, 30.7 kcal/mol above the reactant
C -1.194 -2.366 -0.673
C -1.090 -2.359 0.719
N 0.019 -2.143 1.421
C 0.930 -1.263 1.075
Cl 2.219 -1.076 2.234
C 0.748 -0.332 0.022
C 0.224 -0.847 -1.176
C 0.801 1.140 0.252
C 2.084 1.750 0.757
C -0.247 1.936 -0.017
C -1.616 1.537 -0.476
H -2.199 -2.336 -1.083
H -0.520 -2.992 -1.229
H -1.988 -2.433 1.324
H -0.180 -0.147 -1.897
H 0.761 -1.668 -1.613
H 2.951 1.334 0.243
H 2.063 2.827 0.598
H 2.221 1.564 1.819
H -0.090 3.001 0.112
H -1.825 0.485 -0.298
H -1.746 1.729 -1.545
H -2.371 2.128 0.043

23
product, -21.4 kcal/mol relative to the reactant
C -1.130 -2.119 -0.588
C -0.618 -2.887 0.596
N 0.049 -2.348 1.546
C 0.323 -0.977 1.421
Cl 0.768 -0.237 2.919
C 0.321 -0.291 0.268
C -0.127 -1.040 -0.966
C 0.821 1.098 0.119
C 2.308 1.284 0.224
C -0.012 2.111 -0.149
C -1.501 2.013 -0.251
H -2.079 -1.652 -0.299
H -1.338 -2.791 -1.419
H -0.823 -3.949 0.682
H -0.568 -0.338 -1.673
H 0.747 -1.481 -1.458
H 2.826 0.685 -0.525
H 2.578 2.329 0.079
H 2.667 0.963 1.202
H 0.422 3.096 -0.287
H -1.858 1.025 0.028
H -1.844 2.233 -1.264
H -1.977 2.739 0.410

Bond lengths, start to saddle to product (Å; atoms in order): C1–C7 4.07, 2.14, 1.52


C=NN(C)C1=C(SC#N)C1 → C#N.C=NN(C)C1=CC1=S (loss of hydrogen cyanide)

17
reactant, positions in Å
C 1.489 -1.808 0.483
N 1.578 -1.265 -0.671
N 0.685 -0.274 -0.997
C 0.904 0.312 -2.306
C -0.332 0.105 -0.216
C -1.111 0.026 0.836
S -1.569 -0.774 2.288
C -1.264 0.465 3.414
N -1.071 1.295 4.203
C -1.498 1.046 -0.205
H 2.212 -2.581 0.696
H 0.758 -1.539 1.237
H 0.775 -0.441 -3.081
H 1.913 0.713 -2.363
H 0.184 1.111 -2.448
H -2.330 0.850 -0.877
H -1.316 2.097 0.002

17
transition state, 50.5 kcal/mol above the reactant
C 2.128 0.020 -1.171
N 1.377 1.038 -1.341
N 0.165 1.054 -0.652
C -0.739 2.104 -1.090
C -0.080 0.313 0.405
C 0.375 -0.530 1.390
S 0.889 -2.081 1.660
C -0.988 -2.743 1.108
N -1.398 -3.819 0.884
C -1.030 -0.138 1.352
H 1.884 -0.834 -0.546
H 3.065 0.038 -1.708
H -1.675 1.996 -0.548
H -0.917 2.002 -2.157
H -0.301 3.078 -0.888
H -1.431 -1.455 1.096
H -1.744 0.364 1.990

17
product, -3.9 kcal/mol relative to the reactant
C 2.540 0.647 -0.794
N 1.649 1.486 -1.154
N 0.332 1.252 -0.766
C -0.598 2.257 -1.249
C -0.074 0.206 -0.072
C 0.175 -1.011 0.626
S 1.246 -2.142 1.142
C -1.927 -3.166 2.091
N -3.074 -3.057 2.152
C -1.101 -0.470 0.505
H 2.362 -0.249 -0.204
H 3.545 0.877 -1.120
H -1.580 2.053 -0.832
H -0.647 2.226 -2.336
H -0.262 3.241 -0.934
H -0.853 -3.210 2.002
H -2.152 -0.539 0.723

Changing bonds at start, saddle and product (Å; atoms numbered as listed): S7–C8 1.70, 2.07, 3.47; C10–H17 1.09, 1.08, 1.08; C8–H17 3.78, 3.32, 2.97


NC#CC(=O)ON1CCCS1 → NC#CC(=O)OS1=NCCC1 ([1,2] shift of a group)

19
reactant, positions in Å
N 3.215 -2.142 2.850
C 2.419 -1.211 2.305
C 1.729 -0.383 1.761
C 0.938 0.650 1.151
O 1.230 1.813 1.101
O -0.180 0.095 0.613
N -1.126 1.138 0.151
C -0.751 1.437 -1.239
C -1.090 0.213 -2.086
C -2.465 -0.279 -1.625
S -2.653 0.391 0.072
H 3.919 -1.796 3.480
H 2.751 -2.971 3.182
H 0.300 1.715 -1.261
H -1.354 2.299 -1.525
H -1.094 0.457 -3.147
H -0.344 -0.559 -1.914
H -2.531 -1.363 -1.614
H -3.270 0.126 -2.234

19
transition state, 21.0 kcal/mol above the reactant
N 2.933 -3.028 2.532
C 2.273 -2.015 1.929
C 1.679 -1.145 1.336
C 1.001 -0.032 0.686
O 1.645 0.744 -0.030
O -0.259 0.071 0.912
N -1.759 1.769 0.354
C -0.966 2.080 -0.828
C -1.014 0.915 -1.826
C -2.182 -0.007 -1.461
S -2.660 0.527 0.203
H 3.926 -2.883 2.611
H 2.527 -3.330 3.401
H 0.057 2.246 -0.485
H -1.383 3.013 -1.216
H -1.134 1.284 -2.842
H -0.076 0.373 -1.749
H -1.908 -1.058 -1.407
H -3.061 0.107 -2.095

19
product, -10.5 kcal/mol relative to the reactant
N 2.091 -3.433 3.014
C 1.515 -2.457 2.300
C 0.986 -1.615 1.612
C 0.391 -0.594 0.795
O 1.024 0.093 0.019
O -0.924 -0.512 0.991
N -1.468 2.191 0.038
C -0.458 2.443 -0.993
C -0.683 1.450 -2.151
C -1.405 0.217 -1.604
S -1.936 0.736 0.069
H 3.082 -3.341 3.159
H 1.591 -3.725 3.836
H 0.533 2.318 -0.561
H -0.576 3.474 -1.321
H -1.294 1.919 -2.919
H 0.268 1.159 -2.589
H -0.781 -0.665 -1.525
H -2.315 -0.026 -2.148

Changing bonds at start, saddle and product (Å; atoms numbered as listed): O6–N7 1.48, 2.33, 2.92; O6–S11 2.55, 2.54, 1.85